Computed activation energies (electronic energies, gas phase; ±0.6 kcal/mol)

Cc1ccc(/N=C\C=C/Cl)cc1

| product | barrier (kcal/mol) |
|---|---|
| CC1=C[C@@H]2C(=NC=C[C@H]2Cl)C=C1 | 45 |

O/N=C\C=C/Br

| product | barrier (kcal/mol) |
|---|---|
| O=N/C=C\CBr | 43 |